Calculated reactions and barriers (gas phase, no zero-point energy; relative to separate molecules; products apart, ions in contact)

ClOOO[CH:2]=[CH2:1].N/[CH:4]=C(\Cl)C=[NH:3] → N[C@H:4]1C(Cl)=C[NH:3][C@@H:2](OOOCl)[CH2:1]1 ([4+2] cycloaddition): formed C1-C4, C2-N3; Ea = 31 ± 1 kcal/mol   reaction energy -31 ± 1 kcal/mol

CN1S[C@:1]([CH3:2])([F:3])[C@H]2COC[C@@H]21 → CN1S[C:1](=[CH2:2])[C@H]2COC[C@@H]21.[FH:3] (loss of hydrogen fluoride): broken C1-F3, C2-H4; formed F3-H4; Ea = 53 ± 1 kcal/mol   reaction energy 15 ± 1 kcal/mol

CN1[C@H]2COC[C@@H]2[C@:2](F)([CH3:3])[S:1]1 → CN([C@H]1COC[C@@H]1[C:2](F)=[CH2:3])[SH:1] (rearrangement): broken S1-C2, C3-H4; formed S1-H4; Ea = 61 ± 1 kcal/mol   reaction energy 10 ± 1 kcal/mol

CN1S[C@](C)(F)[C@@H:1]2[C@@H]1C[O:3][CH2:2]2 → CN1S[C@](C)(F)[C:1](=[CH2:2])[C@@H]1C[OH:3] (rearrangement): broken C1-H4, C2-O3; formed O3-H4; Ea = 79 ± 1 kcal/mol   reaction energy 0 ± 1 kcal/mol

CN1S[C@](C)(F)[C@H]2C[O:1][CH2:2][C@@H:3]21 → CN1S[C@](C)(F)[C@@H](C[OH:1])[C:3]1=[CH2:2] (rearrangement): broken O1-C2, C3-H4; formed O1-H4; Ea = 80 ± 1 kcal/mol   reaction energy -5 ± 1 kcal/mol

CS[C:2](C(N)CC[SH:3])=[CH2:1] → CS[C@:2]1([CH3:1])[C@H](N)CC[S:3]1 (rearrangement): broken S3-H4; formed C1-H4, C2-S3; Ea = 44 ± 1 kcal/mol   reaction energy -17 ± 1 kcal/mol

CS[C:2](C(CCS)[NH2:3])=[CH2:1] → CS[C@:2]1([CH3:1])[C@@H](CCS)[NH:3]1 (rearrangement): broken N3-H4; formed C1-H4, C2-N3; Ea = 73 ± 1 kcal/mol   reaction energy 10 ± 1 kcal/mol

C=[C:1](SC)[CH:2](CCS)[NH2:3] → C=[CH:1]SC.SCC[CH:2]=[NH:3] (fragmentation): broken C1-C2, N3-H4; formed C1-H4; Ea = 85 ± 1 kcal/mol   reaction energy 22 ± 1 kcal/mol

C=C(SC)C(N)[CH2:1][CH2:2][SH:3] → C=C(SC)C(N)[CH3:1].[CH2:2]=[S:3] (fragmentation): broken C1-C2, S3-H4; formed C1-H4; Ea = 87 ± 1 kcal/mol   reaction energy 30 ± 1 kcal/mol

CS[C:2](C(N)C[CH2:3]S)=[CH2:1] → CS[C@@H:2]1[C@H](N)C[C@H:3](S)[CH2:1]1 (rearrangement): broken C3-H4; formed C1-C3, C2-H4; Ea = 105 ± 1 kcal/mol   reaction energy -13 ± 1 kcal/mol

C=C(SC)[CH:1]([NH2:2])[CH2:3]CS → C=C(SC)[CH:1]=[NH:2].SC[CH3:3] (fragmentation): broken C1-C3, N2-H4; formed C3-H4; Ea = 105 ± 1 kcal/mol   reaction energy 20 ± 1 kcal/mol

CCN(C)[CH:2]=[CH2:1].O/[N:4]=C\[OH:3] → CCN(C)[CH:2]([CH3:1])[N:4](O)C=[O:3] (addition): broken O3-H5; formed C1-H5, C2-N4; Ea = 17 ± 1 kcal/mol   reaction energy -23 ± 1 kcal/mol

CCN(C)C=[CH2:1].O/N=C\[OH:2] → CC/[N+](C)=C\[CH3:1].O/N=C\[O-:2] (hydrogen transfer between molecules): broken O2-H3; formed C1-H3; Ea = 18 ± 1 kcal/mol   reaction energy 12 ± 1 kcal/mol

CCN(C)[CH:2]=[CH2:1].O/[CH:3]=N\[OH:4] → CCN(C)[CH2:2][CH2:1][CH:3](O)N=[O:4] (addition): broken O4-H5; formed C1-C3, C2-H5; Ea = 46 ± 2 kcal/mol   reaction energy -1 ± 1 kcal/mol

C=C1CN2CC[C:1]2([Br:2])N1 → C=C1CN2CC[C:1]2=[NH+]1.[Br-:2] (dissociation): broken C1-Br2; Ea = 13 ± 1 kcal/mol   reaction energy 8 ± 1 kcal/mol

C=C1C[N:1]2[CH2:2][CH2:3][C:4]2(Br)N1 → C=C1C[N:1]=[C:4](Br)N1.[CH2:2]=[CH2:3] (retro-[2+2] cycloaddition): broken N1-C2, C3-C4; Ea = 72 ± 1 kcal/mol   reaction energy 12 ± 1 kcal/mol

C=C1CN2C[CH2:1][C:2]2(Br)[NH:3]1 → C=C(CN1C[CH:1]=[C:2]1Br)[NH2:3] (rearrangement): broken C1-H4, C2-N3; formed N3-H4; Ea = 73 ± 1 kcal/mol   reaction energy 22 ± 1 kcal/mol

Br[C:3]12N(CC(=[CH2:1])[NH:4]1)C[CH2:2]2 → Br[C:3]1=[CH:2]CN1CC([CH3:1])=[NH:4] (rearrangement): broken C2-H5, C3-N4; formed C1-H5; Ea = 73 ± 1 kcal/mol   reaction energy 19 ± 1 kcal/mol

C=C1C[N:1]2CC[C:2]2(Br)[NH:3]1 → C=C1C[NH:1]CC[C:2](Br)=[N:3]1 (rearrangement): broken N1-C2, N3-H4; formed N1-H4; Ea = 92 ± 1 kcal/mol   reaction energy -4 ± 1 kcal/mol

B[N:1]=[CH:2]C(C)(C1CCC1)[OH:3] → B[NH:1][C@H:2]1[C@@](C)(C2CCC2)[O:3]1 (rearrangement): broken O3-H4; formed N1-H4, C2-O3; Ea = 48 ± 1 kcal/mol   reaction energy 4 ± 1 kcal/mol

BN=C[C:1](C1CCC1)([CH3:2])[OH:3] → B/N=C\[C:1](C1CCC1)=[CH2:2].[OH2:3] (loss of water): broken C1-O3, C2-H4; formed O3-H4; Ea = 74 ± 1 kcal/mol   reaction energy 14 ± 1 kcal/mol

BN=[CH:1][C:2](C)(C1CCC1)[OH:3] → BN=[C:1]=[C:2](C)C1CCC1.[OH2:3] (loss of water): broken C1-H4, C2-O3; formed O3-H4; Ea = 78 ± 1 kcal/mol   reaction energy 20 ± 1 kcal/mol

C=C1C(C)N=[CH:1]1.[O-]C1=[C:2]=[NH+]NC1 → C=C1[C@@H](C)N=[C:1]1[C@H:2]1NNCC1=O (addition): broken C1-H3; formed C1-C2, H3-C2; Ea = 26 ± 1 kcal/mol   reaction energy -54 ± 1 kcal/mol

CS[C:1]1([F:2])C(C)=CC[NH:3]1 → CS[C:1]1=[N:3]CC=C1C.[FH:2] (loss of hydrogen fluoride): broken C1-F2, N3-H4; formed F2-H4; Ea = 27 ± 1 kcal/mol   reaction energy 1 ± 1 kcal/mol

CC1=CC[NH:3][C:2]1(F)[S:1]C → CC1=CC[N:3]=[C:2]1F.C[SH:1] (loss of methanethiol): broken S1-C2, N3-H4; formed S1-H4; Ea = 47 ± 1 kcal/mol   reaction energy 12 ± 1 kcal/mol

CC1=[CH:4]CN[C:3]1(F)[S:2][CH3:1] → CC1=[C:3](F)NC[CH2:4]1.[CH2:1]=[S:2] (fragmentation): broken C1-H5, S2-C3; formed C4-H5; Ea = 48 ± 1 kcal/mol   reaction energy 33 ± 1 kcal/mol

C[S:1][C:2]1(F)[NH:3]C[CH:4]=[C:5]1C → C[S:1][C:5]1(C)[C:2](F)=[N:3]C[CH2:4]1 (rearrangement): broken S1-C2, N3-H6; formed S1-C5, C4-H6; Ea = 91 ± 1 kcal/mol   reaction energy -5 ± 1 kcal/mol